Lowest calculated barriers found (gas phase, electronic energies; products apart; closed-shell steps only)

Reactions of C=CSF

| product | barrier (kJ/mol) | reaction energy (kJ/mol) |
|---|---|---|
| FCC=S | 231 ± 1 | -43 ± 1 |
| C=C=S.F | 260 ± 1 | -4 ± 1 |
| FC1CS1 | 271 ± 8 | -53 ± 1 |